Computed reactions and their energies (gas phase, no zero-point energy; reactants and products apart; closed-shell steps only)

Start: CCOC(F)N=C=O
→ CCO/C=N/C(=O)F: reaction energy -3.0 ± 0.6 kcal/mol  ([1,3] shift of a group)
→ CC=O.O=C/N=C/F: reaction energy 28.9 ± 0.6 kcal/mol  (loss of acetaldehyde)
→ C=C.O=C=NC(O)F: reaction energy 18.1 ± 0.6 kcal/mol  (loss of ethylene)
→ CCF.O=C=NC=O: reaction energy 7.8 ± 0.6 kcal/mol
→ CCN=C=O.O=CF: reaction energy 1.6 ± 0.6 kcal/mol
→ C[C@H]1O[C@@H](F)N=C1O: reaction energy -4.9 ± 0.6 kcal/mol
→ O=C1CCOC(F)N1: reaction energy -13.7 ± 0.6 kcal/mol
Start: FC1=CC1Br
→ FC1(Br)C=C1: reaction energy -7.0 ± 0.3 kcal/mol  ([1,3] shift of a group)
→ C#CC(F)Br: reaction energy -16.0 ± 0.3 kcal/mol
→ FC=C=CBr: reaction energy -16.1 ± 0.4 kcal/mol
Start: CC(Cl)OCBr.C[C@H]1C(=N)[C@H]1F
→ C[C@@H](Cl)OC[C@@H](C)[C@H](F)C(=N)Br: reaction energy -51.8 ± 0.8 kcal/mol
Start: C/C(=N/O)C(=O)CO
→ CC1=NOC1(O)CO: reaction energy 11.9 ± 0.6 kcal/mol
→ C=O.CC(=C=O)NO: reaction energy 42.4 ± 0.6 kcal/mol  (loss of formaldehyde)
→ C=O.CC#N.O.[C-]#[O+]: reaction energy -9.3 ± 0.6 kcal/mol
→ C[C@H]1C(=O)[C@@H](O)N1O: reaction energy 12.8 ± 0.6 kcal/mol
→ C=C(NO)C(=O)CO: reaction energy 10.7 ± 0.6 kcal/mol  ([1,3] hydrogen shift)
→ CC(N=O)C(=O)CO: reaction energy 16.1 ± 0.6 kcal/mol  ([1,3] hydrogen shift)
→ CC(=C=O)N=O.CO: reaction energy 39.1 ± 0.6 kcal/mol  (loss of methanol)
Start: CCC(Cl)/C(N)=C(\C)N
→ CC/C=C(/N)C(C)(N)Cl: reaction energy 4.1 ± 0.6 kcal/mol  ([1,3] shift of a group)
→ CC/C(Cl)=C(/[NH3+])[C-](C)N: reaction energy 59.0 ± 0.6 kcal/mol  ([1,3] hydrogen shift)
Start: C[C@H]1OC[C@]2(C)S[C@@H]2S1
→ C[C@H]1OC[C@](C)(C=S)S1: reaction energy 1.3 ± 0.6 kcal/mol
→ CC1=CO[C@H](C)S[C@H]1S: reaction energy -3.4 ± 0.7 kcal/mol
→ CC1=C(S)SC(C)OC1: reaction energy -2.3 ± 0.6 kcal/mol
→ C=C1CO[C@H](C)S[C@H]1S: reaction energy 3.2 ± 0.6 kcal/mol
→ C=CS[C@H]1S[C@@]1(C)CO: reaction energy 13.0 ± 0.7 kcal/mol
Start: C#CC(S)SN.CBNC(C)=O
→ CB(C[C-]1[SH+]C1SN)NC(C)=O: reaction energy 10.6 ± 0.8 kcal/mol
→ CBNC(C)(O)C=C=C(S)SN: reaction energy -5.3 ± 0.8 kcal/mol  (addition)
→ CB/N=C(/C)O/C=C/C(S)SN: reaction energy -10.9 ± 0.8 kcal/mol  (addition)
→ C#CC(SN)SC(C)=O.CBN: reaction energy 0.4 ± 0.8 kcal/mol
→ C=C(NBC)OC(=C)C(S)SN: reaction energy -7.2 ± 0.8 kcal/mol  (addition)
Start: CC/C(O)=C(/C)C(=O)C=O
→ CCC(=O)C(C)C(=O)C=O: reaction energy -6.1 ± 0.4 kcal/mol  ([1,3] hydrogen shift)
→ CCC(=O)/C(C)=C1\OC1O: reaction energy 19.9 ± 0.4 kcal/mol
→ C=C(O)/C(C)=C(/C=O)OC: reaction energy 19.3 ± 0.4 kcal/mol  ([1,5] shift of a group)
→ CC1=C(C=O)OCCC1O: reaction energy 1.5 ± 0.4 kcal/mol
→ CC.CC(=C=O)C(=O)C=O: reaction energy 11.2 ± 0.4 kcal/mol  (loss of ethane)
Start: ONC#CN1CCC=CO1
→ O=CC1CCN=C=C1NO: reaction energy -38.3 ± 0.7 kcal/mol  ([3,3] sigmatropic shift)
→ O=CC1CCN1C#CNO: reaction energy -23.0 ± 0.7 kcal/mol  ([1,3] shift of a group)
Start: C=CN1C2CSN1C2
→ C=C[N-]C1CN=[S+]C1: reaction energy 1.7 ± 2.1 kcal/mol  (ring opening)
Start: C1CCSC1.N=C1CC=C1Cl
→ N=C(C/C=C/Cl)C1CCSC1: reaction energy -28.1 ± 0.8 kcal/mol
Start: CCC[C@](C)(N)[C@@H](N)O
→ CCCC(C)(N)C=O.N: reaction energy 11.9 ± 0.6 kcal/mol  (loss of ammonia)
→ CCCC(C)(N)C=N.O: reaction energy 14.5 ± 0.6 kcal/mol  (loss of water)
→ CC/C=C(\C)C(N)O.N: reaction energy 18.7 ± 0.6 kcal/mol  (loss of ammonia)
→ C=C(CCC)C(N)O.N: reaction energy 19.4 ± 0.6 kcal/mol  (loss of ammonia)
→ CCCC(C)N.NC=O: reaction energy 3.6 ± 0.6 kcal/mol
→ CCCC(C)N.N=CO: reaction energy 14.4 ± 0.6 kcal/mol